Loss of isocyanic acid, calculated barrier and reaction energy (gas phase, no zero-point energy; products apart; closed-shell steps only; machine-learned potential, ±0.5 kcal/mol)

barrier, reaction energy in kcal/mol
NC(=O)N1NC1=O → N=C=O.OC1=NN1: 47.1, 33.8
CC(=O)/C(C(N)=O)=C(\C)O → CC(=O)/C=C(\C)O.N=C=O: 83.2, 28.1
NC(=O)N1NC1=O → N=C=O.O=C1NN1: 53.7, 17.5
N#COC(S)S → N=C=O.S=CS: 17.2, -19.7
C/N=C/C=C=C(C)CC(=N)O → C=C(C)/C=C/C=N/C.N=C=O: 41.0, -9.8